Retro-[4+2] cycloaddition, calculated reaction energy (gas phase, no zero-point energy; products apart; closed-shell steps only)

reaction energy in kJ/mol
OCC1=C=COCC1O | C#C/C(=C/O)CO.C=O | +4 ± 2
CSC1=C=NCNC1 | C=N.C=NC#CSC | +95 ± 2
OCC1=C=COCC1O | C#C/C(=C\O)CO.C=O | +4 ± 2
CC1=NCCCC1F | C=C.C=N/C(C)=C/F | +217 ± 2
ClCCC1=NCPCO1 | C=NC(=O)CCCl.C=P | +127 ± 3
CC1=NSC=CN1N | C#C.C/C(N=S)=N\N | +279 ± 9
FC1=C=CC=C(F)S1 | C#CC(F)=S.C#CF | +198 ± 2
C=C1CNC=CN1 | C=C=C.N=CC=N | +192 ± 3
ClCc1nc#ccn1 | C#CC#N.N#CCCl | -56 ± 2
CSC1=C=NCNC1 | C=C(C#N)SC.C=N | -68 ± 3
CC1=C[C@@H](C)C[C@@H](N)O1 | C/C=C/C(C)=O.C=CN | +120 ± 3
ClCC1=CCSCO1 | C=CC(=O)CCl.C=S | +125 ± 2